Loss of methanethiol, calculated (electronic energies, gas phase; products apart; closed-shell steps only; from a machine-learned potential)

(reaction energy, barrier; kJ/mol)
CO/C(C)=C/C(C)(F)SC | C=C(/C=C(/C)F)OC.CS | 95 ± 3 | 217 ± 3
C/N=C(/OC)SSC | C=NC(=S)OC.CS | 92 ± 2 | 242 ± 9
C[C@@H](CCO)[C@](C)(O)CS | CC(=O)C(C)CCO.CS | 42 ± 3 | 375 ± 3
CSC(C)(C)CCO | C=C(C)CCO.CS | 91 ± 2 | 287 ± 2
CC/C=C(\C)C(N)(CC)SC | CC/C=C(\C)C(=N)CC.CS | 69 ± 3 | 185 ± 3
CSCC#C[SiH3] | C=C=C=[SiH2].CS | 196 ± 2 | 304 ± 2